Substituent effects on [R]c1ccco1 with bromide, calculated (gas phase, no zero-point energy; relative to the pair in contact; lowest routes found; from a machine-learned potential, ±0.03 eV)

R = chloro: Clc1ccco1.[Br-] → [O-]/C(Cl)=C\C=C\Br

| R | barrier (eV) | reaction energy (eV) |
|---|---|---|
| fluoro | 1.62 | +0.38 |
| trifluoromethoxy | 1.64 | +0.30 |
| hydroxy | 1.72 | +0.61 |
| chloro | 1.72 | +0.45 |
| acetoxy | 1.81 | +0.63 |
| amino | 1.89 | +0.94 |
| mercapto | 1.91 | +0.85 |
| 2-hydroxyethyl | 1.96 | +1.04 |
| methoxy | 1.98 | +0.84 |
| cyano | 2.01 | +1.02 |
| ethyl | 2.15 | +1.34 |
| methyl | 2.16 | +1.37 |
| isopropyl | 2.18 | +1.36 |
| carboxy | 2.19 | +1.32 |
| propynyl | 2.19 | +1.35 |
| acetyl | 2.20 | +1.34 |
| oxiranyl | 2.25 | +1.38 |
| aminomethyl | 2.28 | +1.43 |